[1,3] shift of a group, calculated (electronic energies, gas phase; closed-shell steps only)

reaction energy, barrier in kcal/mol
- CC(C)=C1OC[SiH2]OC1=O → CC1(C)C[SiH2]OC(=O)C1=O: -19.6 ± 0.7, 68.2 ± 0.7
- O=CCC(=O)[O-] → C=C([O-])OC=O: +14.5 ± 0.2, 35.6 ± 0.2
- C#CCC(=O)[O-] → C=C=CC(=O)[O-]: -1.3 ± 0.2, 29.3 ± 0.2
- C=CCO/C(C)=N/C → C=CCN(C)C(C)=O: -17.9 ± 0.6, 38.1 ± 0.6
- CCC1=C(F)C2CN12 → CCC12CN1C=C2F: +0.7 ± 0.6, 37.1 ± 0.6
- CC(C)CC(=O)[O-] → C=C([O-])OC(C)C: +33.3 ± 0.3, 103.2 ± 0.3
- O=C([O-])Cc1ccc(F)cc1 → C=C([O-])Oc1ccc(F)cc1: +31.8 ± 0.8, 66.2 ± 0.8
- NC(=O)CC(=O)[O-] → C=C([O-])OC(N)=O: +25.4 ± 0.5, 57.5 ± 0.5
- CC=C(CO)CO → C=C(CO)C(C)O: -2.6 ± 0.3, 68.6 ± 0.3
- NC#CSCS → NC(=C=S)CS: -13.7 ± 0.4, 48.5 ± 2.0
- O=C([O-])CCc1ccccc1 → C=C([O-])OCc1ccccc1: +35.8 ± 0.5, 96.4 ± 2.0
- O=C([O-])Cc1ccc(Cl)cc1 → C=C([O-])Oc1ccc(Cl)cc1: +30.8 ± 0.8, 62.6 ± 0.8
- CCC1=C(F)C2CN12 → CCC1=N[C@H]2C[C@@]12F: -5.6 ± 0.6, 25.1 ± 0.6
- COc1ccc(CC(=O)[O-])cc1 → C=C([O-])Oc1ccc(OC)cc1: +32.4 ± 0.5, 68.3 ± 0.6
- CC(C)=NP(N)O → CC(C)(N)/N=P/O: +13.3 ± 0.5, 45.2 ± 0.5